Calculated reaction path (gas phase, electronic energies; machine-learned potential, ±0.6 kcal/mol)

CCC/C=C(\C#N)OC → CC/C=C/C(=C=N)OC ([1,5] hydrogen shift)

Start (Å)
C -0.4 1.7 1.6
C -1.4 1.9 0.5
C -1.0 1.2 -0.8
C -0.8 -0.3 -0.7
C 0.3 -1.0 -0.8
C 1.5 -0.3 -1.2
N 2.6 0.2 -1.4
O 0.3 -2.3 -0.8
C 1.4 -2.9 -0.2
H -0.3 0.7 1.9
H 0.5 2.2 1.4
H -0.8 2.2 2.5
H -1.7 2.9 0.3
H -2.4 1.4 0.8
H -0.0 1.7 -1.1
H -1.7 1.4 -1.6
H -1.7 -0.8 -0.4
H 1.3 -4.0 -0.2
H 2.4 -2.7 -0.7
H 1.5 -2.5 0.9

Saddle point (Å), 62.0 kcal/mol above the start
C -1.5 1.9 1.6
C -1.5 2.0 0.1
C -0.7 1.0 -0.6
C -0.6 -0.3 -0.3
C 0.5 -1.2 -0.6
C 1.5 -0.5 -1.3
N 1.7 0.7 -1.5
O 0.6 -2.4 -0.2
C 1.9 -3.0 -0.2
H -1.8 0.9 2.0
H -0.4 2.0 2.0
H -2.1 2.6 2.1
H -1.3 3.0 -0.2
H -2.6 1.8 -0.2
H 1.0 1.3 -0.7
H -0.5 1.2 -1.7
H -1.2 -0.7 0.5
H 1.8 -4.0 0.1
H 2.3 -2.9 -1.2
H 2.5 -2.5 0.5

Product (Å), +30.1 kcal/mol from the start
C -2.7 1.2 1.3
C -2.1 1.7 0.0
C -0.9 1.0 -0.4
C -0.3 0.0 0.2
C 1.0 -0.6 -0.2
C 1.9 -0.0 -0.9
N 2.6 0.5 -1.8
O 1.1 -1.9 0.3
C 2.3 -2.6 -0.2
H -3.0 0.2 1.2
H -2.0 1.3 2.2
H -3.6 1.8 1.6
H -1.8 2.8 0.2
H -2.8 1.7 -0.8
H 3.4 1.0 -1.4
H -0.4 1.4 -1.3
H -0.7 -0.4 1.1
H 2.2 -3.6 0.3
H 2.3 -2.7 -1.3
H 3.2 -2.1 0.1

Bond lengths, start to saddle to product (Å; atoms in order): C3–H15 1.09, 1.70, 4.33; N7–H15 2.98, 1.16, 1.02